Calculated reaction energies (gas phase, no zero-point energy; ±2 kJ/mol)

{"reactant": "CN1[C@H](S)C[C@@H]1N=O", "reactions_kj_mol": [{"product": "CN1C2CC1[NH+]([O-])S2", "reaction_energy": 60}, {"product": "C=NC(S)C/C=N/O", "reaction_energy": -90}, {"product": "CN1C=[N+]([O-])CC1S", "reaction_energy": -83, "type": "[1,2] shift of a group"}, {"product": "CN1/C(=N/O)CC1S", "reaction_energy": -89, "type": "[1,3] hydrogen shift"}]}